Lowest calculated barriers found (electronic energies, gas phase; reactants and products apart; closed-shell steps only)

reactant: O=CC1OO1
product: C=O.O=C=O
barrier: 31 ± 2 kcal/mol
reaction energy: -95 ± 1 kcal/mol

reactant: O=CC1OO1
product: O=C/C=[O+]\[O-]
barrier: 42 ± 1 kcal/mol
reaction energy: +25 ± 1 kcal/mol

---

reactant: CC#CC#CN.NCOC=C=O
product: CC#CC(=C=N)C(=O)COCN
barrier: 30 ± 1 kcal/mol
reaction energy: -48 ± 1 kcal/mol

---

reactant: CSC(C)=C=N
product: C=S.CC#CN
barrier: 48 ± 1 kcal/mol
reaction energy: +38 ± 1 kcal/mol

reactant: CSC(C)=C=N
product: CSC1(C)C=N1
barrier: 63 ± 1 kcal/mol
reaction energy: +17 ± 1 kcal/mol

reactant: CSC(C)=C=N
product: C=C(C#N)SC.[H][H]
barrier: 69 ± 1 kcal/mol
reaction energy: +12 ± 1 kcal/mol

reactant: CSC(C)=C=N
product: C=C=C=N.CS
barrier: 72 ± 2 kcal/mol
reaction energy: +39 ± 1 kcal/mol

---

reactant: CC/C(C=C=N)=C/CO
product: CCC1=CC(=N)OCC1
barrier: 42 ± 1 kcal/mol
reaction energy: -33 ± 1 kcal/mol

reactant: CC/C(C=C=N)=C/CO
product: CC/C(=C/C#N)CCO
barrier: 43 ± 1 kcal/mol
reaction energy: -27 ± 1 kcal/mol

reactant: CC/C(C=C=N)=C/CO
product: CCC1=CCOC(=N)C1
barrier: 50 ± 1 kcal/mol
reaction energy: -27 ± 1 kcal/mol

reactant: CC/C(C=C=N)=C/CO
product: C=CC(=C=C=N)CC.O
barrier: 58 ± 1 kcal/mol
reaction energy: +21 ± 1 kcal/mol

reactant: CC/C(C=C=N)=C/CO
product: CC/C(=C/C=N)CC=O
barrier: 58 ± 2 kcal/mol
reaction energy: -17 ± 1 kcal/mol

reactant: CC/C(C=C=N)=C/CO
product: CC/C(=C\C#N)CCO
barrier: 71 ± 1 kcal/mol
reaction energy: -26 ± 1 kcal/mol

reactant: CC/C(C=C=N)=C/CO
product: CCC1=CC(=N)C(O)C1
barrier: 71 ± 1 kcal/mol
reaction energy: -32 ± 1 kcal/mol

---

reactant: CC=C=N[C@@H](F)/C=C1/O[C@H]1S
product: CC=C=NC(F)/C=C(/O)C=S
barrier: 23 ± 2 kcal/mol
reaction energy: -29 ± 1 kcal/mol

reactant: CC=C=N[C@@H](F)/C=C1/O[C@H]1S
product: CC=C=NC(F)CC(=O)C=S
barrier: 25 ± 1 kcal/mol
reaction energy: -33 ± 1 kcal/mol

reactant: CC=C=N[C@@H](F)/C=C1/O[C@H]1S
product: CC=C=NC(F)/C=C/OC=S
barrier: 63 ± 2 kcal/mol
reaction energy: -21 ± 1 kcal/mol

---

reactant: CC1(C=N)C=N1
product: [C-]#[N+]C(C)C=N
barrier: 41 ± 1 kcal/mol
reaction energy: -17 ± 1 kcal/mol

reactant: CC1(C=N)C=N1
product: CC(C#N)C=N
barrier: 41 ± 2 kcal/mol
reaction energy: -38 ± 1 kcal/mol

reactant: CC1(C=N)C=N1
product: C#N.CC1=NC1
barrier: 48 ± 1 kcal/mol
reaction energy: +8 ± 1 kcal/mol

reactant: CC1(C=N)C=N1
product: CC1=NCN=C1
barrier: 68 ± 2 kcal/mol
reaction energy: -42 ± 1 kcal/mol

reactant: CC1(C=N)C=N1
product: C#N.CC1C=N1
barrier: 105 ± 1 kcal/mol
reaction energy: +13 ± 1 kcal/mol

---

reactant: NC/C=C/c1cccc(Cl)c1
product: ClC1=C/C(=C/C2CN2)CC=C1
barrier: 77 ± 1 kcal/mol
reaction energy: +41 ± 1 kcal/mol

---

reactant: C=CC/C=C/CS
product: C=CCC/C=C\S
barrier: 57 ± 1 kcal/mol
reaction energy: 0 ± 1 kcal/mol

reactant: C=CC/C=C/CS
product: C[C@@H]1C[C@H]1/C=C/S
barrier: 65 ± 1 kcal/mol
reaction energy: +3 ± 1 kcal/mol

reactant: C=CC/C=C/CS
product: SC[C@@H]1C[C@@H]2C[C@H]12
barrier: 66 ± 2 kcal/mol
reaction energy: +11 ± 1 kcal/mol

reactant: C=CC/C=C/CS
product: C#CCS.C=CC
barrier: 72 ± 1 kcal/mol
reaction energy: +37 ± 1 kcal/mol

reactant: C=CC/C=C/CS
product: C#C.C=CCCS
barrier: 73 ± 1 kcal/mol
reaction energy: +39 ± 1 kcal/mol

reactant: C=CC/C=C/CS
product: C=CC/C=C/C=S.[H][H]
barrier: 85 ± 1 kcal/mol
reaction energy: +32 ± 1 kcal/mol